Loss of propene: 10 computed examples (gas phase, electronic energies; products apart; closed-shell steps only; machine-learned potential, ±0.6 kcal/mol)

barrier, reaction energy in kcal/mol
- C#C/C(=C\C)OCCC → C#CC(=O)CC.C=CC: 48, 7
- C=NC(C)(BCC)CCC → C=CC.CCB/C(C)=N/C: 52, 21
- CCCSCC(F)CC → C=CC.CCC(F)CS: 72, 23
- C#C/C(=C\C)OCCC → C#C/C(O)=C\C.C=CC: 69, 15
- C/C=C(\O)NOC(C)C → C/C=C(\O)NO.C=CC: 66, 21
- CC#CC(O)(CC)C(C)C → C=CC.CC=C=C(O)CC: 62, 25
- CC(C)C(C=N)CS → C=CC.N/C=C/CS: 58, 26
- C=C(C)C(N)(CC)CN → C=CC.CCC(=N)CN: 104, 17
- C=CCC(C)(C)Cl → C=C(C)Cl.C=CC: 64, 26
- C/C=C/C(O)/C=C/N → C=CC.N/C=C/C=O: 84, 7